[R]C1=CC(=O)C=CC1=O with formic acid (addition): computed barriers for 8 substituents R (gas phase, no zero-point energy; relative to separate molecules; lowest routes found; machine-learned potential)

R = isopropyl: CC(C)C1=CC(=O)C=CC1=O.O=CO → CC(C)[C@@H]1C(=O)C=CC(=O)[C@H]1OC=O

barrier, kcal/mol
O=C1C=CC(=O)C(C(=O)O)=C1.O=CO → O=CO[C@@H]1C(=O)C=CC(=O)[C@H]1C(=O)O: 31.9 ± 0.6
O=C1C=CC(=O)C(C(F)(F)F)=C1.O=CO → O=CO[C@@H]1C(=O)C=CC(=O)[C@H]1C(F)(F)F: 34.5 ± 1.1
O=C1C=CC(=O)C(CCl)=C1.O=CO → O=CO[C@@H]1C(=O)C=CC(=O)[C@H]1CCl: 38.5 ± 0.9
O=C1C=CC(=O)C(C(F)F)=C1.O=CO → O=CO[C@@H]1C(=O)C=CC(=O)[C@H]1C(F)F: 39.7 ± 1.0
CC(C)C1=CC(=O)C=CC1=O.O=CO → CC(C)[C@@H]1C(=O)C=CC(=O)[C@H]1OC=O: 41.1 ± 0.6
CC(=O)OC1=CC(=O)C=CC1=O.O=CO → CC(=O)O[C@@H]1C(=O)C=CC(=O)[C@H]1OC=O: 41.1 ± 0.6
CCC1=CC(=O)C=CC1=O.O=CO → CC[C@@H]1C(=O)C=CC(=O)[C@H]1OC=O: 41.3 ± 0.6
O=C1C=CC(=O)C(OC(F)(F)F)=C1.O=CO → O=CO[C@@H]1C(=O)C=CC(=O)[C@H]1OC(F)(F)F: 42.2 ± 1.2